Lowest calculated barriers found (gas phase, no zero-point energy; products apart; machine-learned potential)

**C=CC(=C)PC(=O)OC**
* COC(=O)PC1=CCC1, activation energy 190 ± 3 kJ/mol   energy change 35 ± 3 kJ/mol  (ring closure (ring of 4))
* C=CC(=C)/P=C(/O)OC, activation energy 232 ± 3 kJ/mol   energy change 92 ± 3 kJ/mol  ([1,3] hydrogen shift)
* C=CC(=C)P=C=O.CO, activation energy 244 ± 3 kJ/mol   energy change 109 ± 3 kJ/mol  (loss of methanol)
* C=CC1=PC(OC)OC1, activation energy 324 ± 9 kJ/mol   energy change 55 ± 3 kJ/mol
* COC12CC=C(CO1)P2, activation energy 332 ± 3 kJ/mol   energy change 282 ± 3 kJ/mol

**O=C=NOC1=C[SiH2]1**
* O=C=C[SiH2]N=C=O, activation energy 85 ± 9 kJ/mol   energy change -507 ± 2 kJ/mol

**C/C=C(\C)C(C)NNS**
* C/C=C(\C)C(C)[NH2+]N[S-], activation energy 137 ± 3 kJ/mol   energy change 92 ± 3 kJ/mol  ([1,3] hydrogen shift)
* CC[C@@]1(C)SNN[C@H]1C, activation energy 194 ± 3 kJ/mol   energy change -81 ± 3 kJ/mol

**C=CC(=S)OCC(C)C=C**
* C=CC(=C)C.C=CC(=O)S, activation energy 197 ± 3 kJ/mol   energy change 39 ± 3 kJ/mol
* CC1=CCC(C)C(=S)OC1, activation energy 231 ± 3 kJ/mol   energy change -59 ± 3 kJ/mol
* C=CC(C)C=O.CC=C=S, activation energy 266 ± 3 kJ/mol   energy change 99 ± 3 kJ/mol
* C=C=C(S)OCC(C)C=C, activation energy 291 ± 3 kJ/mol   energy change 134 ± 3 kJ/mol  ([1,3] hydrogen shift)
* C/C=C/CC1CCOC1=S, activation energy 357 ± 9 kJ/mol   energy change -73 ± 3 kJ/mol